Computed activation energies (gas phase, no zero-point energy; machine-learned potential, ±0.6 kcal/mol)

CN(O)C1([SiH3])CCC1

| product | barrier (kcal/mol) |
|---|---|
| CN=C1CCC1.O[SiH3] | 29.3 |
| C=NC1([SiH3])CCC1.O | 52.0 |